Easiest reactions found, calculated (electronic energies, gas phase; relative to separate molecules; products in contact; ±2 kcal/mol)

From CC(CBr)OP.N=CC=C=C=S

| product | barrier (kcal/mol) | reaction energy (kcal/mol) |
|---|---|---|
| CC(CBr)[O+]=P.N=CCC#C[S-] | 26.8 | +19.2 |